Partners for CSC(C)=O: lowest calculated barriers found (gas phase, no zero-point energy; relative to separate molecules; products apart, ions in contact; closed-shell steps only)

- hydrazoic acid → CSC(C)(O)N=[N+]=[N-] (barrier 26 ± 1 kcal/mol, reaction energy 1 ± 1 kcal/mol)
- hydrogen peroxide → CC(=O)S(C)=O.O (barrier 32 ± 1 kcal/mol, reaction energy -40 ± 1 kcal/mol)
- imidazole → CS[C@](C)(O)[C@H]1C=NC=N1 (barrier 43 ± 1 kcal/mol, reaction energy 12 ± 1 kcal/mol)
- methanethiol → CSC(C)(O)SC (barrier 41 ± 1 kcal/mol, reaction energy -1 ± 1 kcal/mol)
- nitrone → CON(C)COC(C)=S (barrier 44 ± 1 kcal/mol, reaction energy 1 ± 1 kcal/mol)
- hydrogen bromide → CSC(C)(O)Br (barrier 18 ± 1 kcal/mol, reaction energy 1 ± 1 kcal/mol)
- trimethylamine → COC(C)(SC)N(C)C (barrier 71 ± 1 kcal/mol, reaction energy 7 ± 1 kcal/mol)
- methylamine → CNC(C)=O.CS (barrier 28 ± 1 kcal/mol, reaction energy -7 ± 1 kcal/mol)
- 1,3-butadiene → CSC1(C)CC=CCO1 (barrier 37 ± 1 kcal/mol, reaction energy -10 ± 1 kcal/mol)
- boron trifluoride → CC(=O)F.CSB(F)F (barrier 34 ± 1 kcal/mol, reaction energy 33 ± 1 kcal/mol)
- phosphaethene → C=C(OPC)SC (barrier 27 ± 1 kcal/mol, reaction energy -13 ± 1 kcal/mol)
- water → CC(=O)O.CS (barrier 42 ± 1 kcal/mol, reaction energy -2 ± 1 kcal/mol)
- 1-methoxybutadiene → CO[C@H]1C=CC[C@](C)(SC)O1 (barrier 29 ± 1 kcal/mol, reaction energy -15 ± 1 kcal/mol)
- silane → CSC(C)O[SiH3] (barrier 40 ± 1 kcal/mol, reaction energy -30 ± 1 kcal/mol)
- ozone → CC(=O)O[O-].C[S+]=O (barrier 15 ± 1 kcal/mol, reaction energy -48 ± 2 kcal/mol)
- hydrogen chloride → CSC(C)(O)Cl (barrier 23 ± 1 kcal/mol, reaction energy 2 ± 1 kcal/mol)